N=Cc1cccs1 with 6 partners: lowest computed barriers found (electronic energies, gas phase; relative to separate molecules; from a machine-learned potential, ±3 kJ/mol)

- ozone → N=C[C@@]12OOO[C@@H]1C=CS2 (barrier 40 kJ/mol, reaction energy -144 kJ/mol)
- vinyl alcohol → NC(CC=O)c1cccs1 (barrier 58 kJ/mol, reaction energy -105 kJ/mol)
- phosphaethene → N=C[C@@]12C=C[C@@H](CP1)S2 (barrier 71 kJ/mol, reaction energy -61 kJ/mol)
- pyrrole → C1=C[C@@H]2N[C@H]1N[C@@H]2c1cccs1 (barrier 119 kJ/mol, reaction energy 36 kJ/mol)
- methylborane → CBC1C=CS/C1=C/N (barrier 145 kJ/mol, reaction energy -47 kJ/mol)
- dimethylborane → C[B-]1(C)[S+]2CC=CC21C=N (barrier 167 kJ/mol, reaction energy -62 kJ/mol)